Easiest reactions found, calculated (gas phase, no zero-point energy; products apart; closed-shell steps only; machine-learned potential)

{
 "reactant": "C#CNC(Cl)CCCC",
 "reactions_kj_mol": [
  {
   "product": "C#C/N=C\\CCCC.Cl",
   "barrier": 126,
   "reaction_energy": 62,
   "error": 3,
   "type": "loss of hydrogen chloride"
  },
  {
   "product": "C=C=N.CCC/C=C/Cl",
   "barrier": 222,
   "reaction_energy": 33,
   "error": 3
  },
  {
   "product": "C=C=NC(Cl)CCCC",
   "barrier": 314,
   "reaction_energy": -57,
   "error": 3
  },
  {
   "product": "C=C1N[C@H](Cl)C[C@H]1CC",
   "barrier": 330,
   "reaction_energy": -171,
   "error": 3
  },
  {
   "product": "CCC[C@H]1[C]N[C@H](Cl)C1",
   "barrier": 420,
   "reaction_energy": -19,
   "error": 3
  }
 ]
}

{
 "reactant": "C=C=C(CC)[SiH](C)ON",
 "reactions_kj_mol": [
  {
   "product": "C=C=C(CC)O[SiH](C)N",
   "barrier": 210,
   "reaction_energy": -223,
   "error": 9
  },
  {
   "product": "C=C=C(CC)[SiH](N)OC",
   "barrier": 228,
   "reaction_energy": -207,
   "error": 3
  },
  {
   "product": "C=[SiH]ON.CC#CCC",
   "barrier": 259,
   "reaction_energy": 240,
   "error": 3
  },
  {
   "product": "C=[C-]/C(CC)=[Si](\\C)O[NH3+]",
   "barrier": 262,
   "reaction_energy": 247,
   "error": 3,
   "type": "[1,3] hydrogen shift"
  }
 ]
}